Loss of ethanol: 6 computed examples (gas phase, electronic energies; products apart; closed-shell steps only; machine-learned potential)

reaction energy, barrier in eV
CC[C@@](C)(N)[C@H](C)O → C=C(N)CC.CCO: 0.95 ± 0.02, 3.58 ± 0.09
CCOC(S)C(C)=C=N → C/C(C#N)=C/S.CCO: -0.59 ± 0.03, 2.02 ± 0.03
CCOC(S)C(C)=C=N → CC(=C=N)C=S.CCO: 0.29 ± 0.03, 1.70 ± 0.03
CCON1CC=C1SOCl → CCO.ClOSC1=CC=N1: 0.59 ± 0.03, 2.34 ± 0.09
CCCC(CCO)NC → CC/C=C/NC.CCO: 0.74 ± 0.03, 4.43 ± 0.03
CCOC1CC1=C(C)C → CC(C)=C1C=C1.CCO: 1.60 ± 0.02, 3.09 ± 0.02